Easiest calculated reactions found for FC(F)C1C=CCC1, by partner (gas phase, electronic energies; relative to separate molecules; from a machine-learned potential, ±3 kJ/mol)

| partner | products | barrier (kJ/mol) | reaction energy (kJ/mol) |
|---|---|---|---|
| formaldehyde oxide | FC(F)[C@H]1CC[C@@H]2COO[C@@H]21 | -6 | -282 |
| dimethylborane | CB(C)[C@H]1CCC[C@@H]1C(F)F | 7 | -130 |
| formonitrile oxide | FC(F)[C@H]1CC[C@@H]2C=NO[C@@H]21 | 65 | -192 |
| cyclopentadiene | FC(F)[C@H]1CC[C@@H]2[C@H]1[C@H]1C=C[C@@H]2C1 | 94 | -108 |
| furan | FC(F)[C@H]1CC[C@@H]2[C@H]1[C@@H]1C=C[C@H]2O1 | 109 | -41 |
| isoprene | CC1=CC[C@H]2[C@H](CC[C@H]2C(F)F)C1 | 125 | -167 |
| hydrogen bromide | FC(F)[C@H]1CC[C@H](Br)C1 | 127 | -88 |
| 1,3-butadiene | C=C[C@H](C)[C@@H]1C=C(C(F)F)CC1 | 160 | -91 |
| phenol | O[C@@]12C=C[C@@H](C=C1)[C@H]1CC[C@H](C(F)F)[C@H]12 | 161 | 8 |
| methanethiol | CS[C@H]1CC[C@H](C(F)F)C1 | 185 | -92 |
| methanol | CO[C@H]1CC[C@@H](C(F)F)C1 | 210 | -72 |